Calculated start, saddle point and product (gas phase, electronic energies; ±2 kJ/mol)

BC1=C(S)NC1 → BC(=C)C(=N)S (ring opening)

12
reactant, positions in Å
B -0.529 0.334 -1.964
C 0.014 0.183 -0.581
C -0.391 -0.514 0.536
S -1.800 -1.432 0.956
N 0.716 -0.263 1.329
C 1.208 0.653 0.249
H 0.018 1.015 -2.776
H -1.540 -0.232 -2.251
H -1.232 -2.034 2.008
H 0.607 0.049 2.284
H 2.202 0.386 -0.106
H 1.170 1.698 0.554

12
transition state, 109 kJ/mol above the reactant
B -0.344 0.057 -1.968
C 0.038 0.255 -0.535
C -0.334 -0.421 0.647
S -1.897 -1.096 1.020
N 0.734 -0.386 1.440
C 1.131 0.998 0.017
H 0.345 0.507 -2.831
H -1.338 -0.541 -2.246
H -1.465 -1.943 1.961
H 0.545 -0.424 2.444
H 2.076 1.110 -0.509
H 0.951 1.725 0.796

12
product, -41 kJ/mol relative to the reactant
B -0.404 0.080 -1.786
C 0.279 0.256 -0.417
C -0.158 -0.427 0.838
S -1.777 -1.161 0.706
N 0.590 -0.439 1.867
C 1.339 1.088 -0.336
H 0.056 0.667 -2.712
H -1.355 -0.616 -1.942
H -1.838 -1.537 1.989
H 0.167 -0.928 2.649
H 1.688 1.601 -1.221
H 1.855 1.257 0.601

Changing bonds at start, saddle and product (Å; atoms numbered as listed): N5–C6 1.50, 2.02, 2.78


CC(=O)SCS(C)(=O)=O → CC(=O)SC=S(C)(=O)O ([1,3] hydrogen shift)

17
reactant, positions in Å
C 2.630 1.391 0.624
C 1.283 0.729 0.699
O 1.110 -0.421 1.024
S -0.048 1.800 0.220
C -1.402 0.644 0.327
S -1.651 -0.407 -1.129
C -1.109 -2.005 -0.613
O -3.072 -0.466 -1.322
O -0.793 0.041 -2.184
H 3.280 0.959 1.380
H 3.049 1.187 -0.360
H 2.556 2.468 0.751
H -1.274 -0.000 1.195
H -2.324 1.216 0.416
H -1.263 -2.647 -1.478
H -0.062 -1.956 -0.337
H -1.727 -2.336 0.217

17
transition state, 230 kJ/mol above the reactant
C 2.684 1.477 0.652
C 1.351 0.781 0.609
O 1.220 -0.418 0.704
S -0.027 1.867 0.336
C -1.363 0.736 0.337
S -1.454 -0.395 -0.968
C -1.115 -2.075 -0.563
O -2.980 -0.313 -0.984
O -0.764 -0.033 -2.163
H 3.294 1.024 1.428
H 3.176 1.324 -0.308
H 2.579 2.545 0.827
H -1.486 0.198 1.276
H -2.772 0.640 -0.281
H -1.485 -2.678 -1.389
H -0.040 -2.164 -0.446
H -1.634 -2.319 0.359

17
product, +162 kJ/mol relative to the reactant
C 2.859 1.334 0.631
C 1.512 0.662 0.606
O 1.364 -0.537 0.659
S 0.160 1.801 0.411
C -1.241 0.794 0.426
S -1.495 -0.234 -0.814
C -1.151 -1.948 -0.562
O -3.077 -0.432 -0.849
O -0.937 0.157 -2.070
H 3.460 0.888 1.421
H 3.351 1.147 -0.321
H 2.774 2.408 0.783
H -1.696 0.494 1.359
H -3.461 0.449 -0.716
H -1.567 -2.501 -1.400
H -0.070 -2.028 -0.514
H -1.599 -2.257 0.378

Changing bonds at start, saddle and product (Å; atoms numbered as listed): C5–H14 1.09, 1.54, 2.52; O8–H14 2.53, 1.20, 0.97


C=C1CCNC(=C)O1 → C=C1CCN=C(C)O1 ([1,3] hydrogen shift)

17
reactant, positions in Å
C -1.448 1.241 -1.660
C -0.827 0.540 -0.715
C -0.737 0.880 0.733
C 0.729 0.917 1.138
N 1.418 -0.236 0.555
C 0.679 -1.171 -0.157
C 0.858 -2.496 -0.128
O -0.216 -0.645 -1.052
H -1.969 2.146 -1.398
H -1.450 0.904 -2.685
H -1.220 1.833 0.927
H -1.250 0.104 1.307
H 1.188 1.837 0.772
H 0.820 0.902 2.226
H 2.072 -0.681 1.175
H 0.316 -3.124 -0.813
H 1.587 -2.931 0.537

17
transition state, 221 kJ/mol above the reactant
C -1.618 1.164 -1.549
C -0.988 0.526 -0.572
C -0.774 0.978 0.835
C 0.718 0.942 1.164
N 1.310 -0.253 0.574
C 0.631 -1.084 -0.182
C 1.343 -2.326 -0.251
O -0.500 -0.758 -0.822
H -2.056 2.132 -1.364
H -1.711 0.720 -2.528
H -1.182 1.977 0.972
H -1.305 0.294 1.499
H 1.225 1.817 0.759
H 0.879 0.928 2.241
H 2.127 -1.212 0.548
H 1.314 -2.881 -1.182
H 1.140 -2.946 0.620

17
product, -71 kJ/mol relative to the reactant
C -1.827 0.954 -1.366
C -0.997 0.495 -0.435
C -0.741 1.078 0.911
C 0.764 1.148 1.124
N 1.397 -0.140 0.873
C 0.844 -0.914 0.039
C 1.385 -2.260 -0.301
O -0.292 -0.664 -0.697
H -2.412 1.838 -1.170
H -1.933 0.448 -2.313
H -1.213 2.054 0.991
H -1.171 0.422 1.673
H 1.210 1.891 0.461
H 0.998 1.443 2.145
H 2.292 -2.436 0.265
H 1.596 -2.314 -1.368
H 0.648 -3.026 -0.070

Bond lengths, start to saddle to product (Å; atoms in order): N5–H15 1.01, 1.26, 2.54; C7–H15 2.54, 1.58, 1.08